Computed reactant, transition state and product (electronic energies, gas phase; ±2 kJ/mol)

COC(CC(=O)O)OC → CO.CO/C=C\C(=O)O (loss of methanol)

Start (Å)
C -0.2 -0.1 0.6
O -0.9 -0.1 -0.6
C -1.3 -1.4 -1.0
O 0.0 1.2 1.0
C -1.2 1.8 1.4
C 1.2 -0.8 0.4
C 1.9 -0.2 -0.8
O 1.8 -0.7 -1.9
O 2.6 0.9 -0.6
H -0.7 -0.7 1.4
H -1.7 -2.0 -0.2
H -0.5 -1.9 -1.5
H -2.1 -1.2 -1.8
H -0.9 2.8 1.8
H -1.8 2.0 0.5
H -1.7 1.2 2.1
H 1.1 -1.8 0.2
H 1.8 -0.6 1.3
H 3.0 1.2 -1.4

Saddle point (Å), 254 kJ/mol above the start
C 0.1 0.2 0.6
O -0.8 -0.8 -0.7
C -1.4 -2.0 -0.2
O -0.3 1.4 0.4
C -1.7 1.7 0.7
C 1.4 -0.3 0.1
C 2.3 0.6 -0.5
O 2.1 1.6 -1.1
O 3.6 0.0 -0.5
H -0.4 -0.3 1.4
H -2.3 -1.7 0.3
H -0.7 -2.5 0.4
H -1.6 -2.6 -1.1
H -1.8 2.8 0.6
H -2.3 1.2 -0.1
H -1.9 1.4 1.7
H 0.4 -0.9 -0.8
H 1.8 -1.0 0.8
H 4.1 0.6 -1.1

Product (Å), +44 kJ/mol from the start
C 0.3 0.5 1.7
O -1.2 -0.3 -1.3
C -1.0 -1.4 -2.1
O -0.3 1.3 0.9
C -1.6 1.6 1.1
C 1.4 -0.2 1.4
C 2.1 -0.2 0.1
O 1.6 0.2 -0.9
O 3.3 -0.8 0.2
H -0.2 0.4 2.7
H -2.0 -1.9 -2.2
H -0.3 -2.2 -1.6
H -0.6 -1.2 -3.1
H -1.9 2.6 0.6
H -2.3 0.8 0.7
H -1.8 1.7 2.2
H -0.4 0.1 -1.1
H 1.9 -0.8 2.2
H 3.6 -0.7 -0.7

Changing bonds at start, saddle and product (Å; atoms numbered as listed): C1–O2 1.40, 1.84, 3.43; C6–H17 1.09, 1.41, 3.13; O2–H17 2.80, 1.24, 0.97


CNOCC(NC)C(C)=N → C=N.CNC(CO)C(C)=N

Start (Å)
C 1.1 -3.0 -0.1
N -0.4 -2.7 -0.2
O -0.6 -1.8 1.0
C -1.3 -0.7 0.5
C -0.3 0.3 -0.2
N 0.8 0.6 0.7
C 2.0 1.1 0.0
C -1.0 1.5 -0.6
C -1.2 2.6 0.4
N -1.4 1.6 -1.8
H 1.2 -3.8 -0.9
H 1.6 -2.1 -0.4
H 1.4 -3.3 0.8
H -0.9 -3.5 0.0
H -1.6 -0.2 1.4
H -2.1 -0.9 -0.1
H 0.0 -0.2 -1.1
H 1.1 -0.3 1.2
H 2.8 1.3 0.7
H 2.3 0.5 -0.8
H 1.7 2.1 -0.4
H -1.9 3.4 0.0
H -0.3 3.0 0.7
H -1.6 2.2 1.3
H -1.9 2.4 -2.0

Saddle point (Å), 252 kJ/mol above the start
C 0.8 -3.7 0.4
N -0.5 -3.7 -0.0
O -0.5 -1.7 0.7
C -1.1 -0.5 0.5
C -0.2 0.4 -0.3
N 1.0 0.8 0.4
C 2.0 1.4 -0.4
C -1.0 1.7 -0.7
C -1.2 2.7 0.4
N -1.3 1.8 -1.9
H 1.5 -3.8 -0.4
H 0.7 -2.5 0.7
H 1.1 -4.2 1.3
H -1.1 -3.9 0.8
H -1.2 -0.0 1.5
H -2.0 -0.6 0.1
H 0.0 -0.1 -1.3
H 1.4 -0.1 0.8
H 2.9 1.5 0.1
H 2.3 0.7 -1.3
H 1.7 2.3 -0.8
H -1.7 3.6 -0.1
H -0.3 3.0 0.8
H -1.9 2.3 1.1
H -1.8 2.7 -2.1

Product (Å), -110 kJ/mol from the start
C -0.9 -2.9 -1.4
N -1.0 -3.2 -0.2
O -0.4 -1.4 2.0
C -0.9 -0.3 1.3
C 0.2 0.2 0.3
N 1.2 0.9 1.1
C 2.5 1.1 0.4
C -0.4 1.2 -0.7
C -0.7 2.6 -0.2
N -0.7 0.7 -1.8
H -0.5 -1.9 -1.6
H -0.4 -2.2 1.4
H -1.1 -3.5 -2.2
H -1.3 -4.2 -0.1
H -1.1 0.4 2.0
H -1.7 -0.6 0.7
H 0.6 -0.6 -0.3
H 1.4 0.3 1.9
H 3.2 1.5 1.0
H 2.8 0.2 -0.1
H 2.3 1.8 -0.4
H -1.2 3.1 -1.0
H 0.2 3.0 0.1
H -1.4 2.5 0.6
H -1.2 1.4 -2.4

Bond lengths, start to saddle to product (Å; atoms in order): C1–H12 1.09, 1.24, 2.94; N2–O3 1.44, 2.10, 2.90; O3–H12 2.67, 1.45, 0.97